Easiest reactions found, calculated (electronic energies, gas phase; reactants and products apart; closed-shell steps only; machine-learned potential)

From NOC(=O)N1NSS1

| product | barrier (kcal/mol) | reaction energy (kcal/mol) | kind |
|---|---|---|---|
| NOC(=O)N([S-])[NH+]=S | 18 ± 2 | -5 ± 1 | ring opening |
| N=[N+](S[S-])C(=O)ON | 21 ± 2 | -18 ± 2 | ring opening |
| NOC(=O)/N=[NH+]/S[S-] | 22 ± 2 | -20 ± 1 | ring opening |

---

From C/C(N)=C(\O)P.C=COCN=C

| product | barrier (kcal/mol) | reaction energy (kcal/mol) | kind |
|---|---|---|---|
| C=NCO[C@@H](C)[C@@](C)(N)C(=O)P | 26 ± 1 | -33 ± 1 | addition |
| C=NCOC(C)O/C(P)=C(\C)N | 38 ± 1 | -24 ± 1 | addition |
| C=NCOC(C)N/C(C)=C(/O)P | 54 ± 1 | -23 ± 1 | addition |

---

From N#CON1CC1.NOC1=CC1Cl

| product | barrier (kcal/mol) | reaction energy (kcal/mol) | kind |
|---|---|---|---|
| NOC1(/N=C/ON2CC2)C=C1Cl | 41 ± 1 | -20 ± 1 | addition |

---

From CC(C)C(Br)SCC=O

| product | barrier (kcal/mol) | reaction energy (kcal/mol) | kind |
|---|---|---|---|
| Br.CC(C)=CSCC=O | 39 ± 1 | 18 ± 1 | loss of hydrogen bromide |
| CC(C)[CH-][S+](Br)CC=O | 40 ± 1 | 25 ± 1 | [1,2] shift of a group |
| C=CO.CC(C)C(=S)Br | 46 ± 1 | 26 ± 1 |  |
| CC(C)C(Br)S/C=C/O | 67 ± 1 | 8 ± 1 | [1,3] hydrogen shift |
| CC(C)=CBr.O=CCS | 73 ± 1 | 23 ± 1 |  |
| CC1(C)[C@@H](O)CS[C@@H]1Br | 80 ± 1 | -10 ± 1 |  |